Easiest reactions found, calculated (electronic energies, gas phase; products apart; ±0.6 kcal/mol)

reactant: C=C(N)N(O)CNC
product: CNC/[N+]([O-])=C(/C)N
barrier: 25 kcal/mol
reaction energy: -5 kcal/mol

reactant: C=C(N)N(O)CNC
product: C/C(N)=N/O.C=NC
barrier: 38 kcal/mol
reaction energy: -2 kcal/mol

reactant: C=C(N)N(O)CNC
product: CNCN(O)C(C)=N
barrier: 54 kcal/mol
reaction energy: -11 kcal/mol

reactant: C=C(N)N(O)CNC
product: C=C(N)/N=C/NC.O
barrier: 56 kcal/mol
reaction energy: -38 kcal/mol